Computed reactions, easiest found (gas phase, no zero-point energy; relative to separate molecules; products apart, ions in contact; closed-shell steps only)

From CNC1(F)[BH2-][NH2+]C1
  C/N=C(\F)[BH2-][NH2+]C   ΔE = -14 ± 1 kcal/mol   barrier 55 ± 1 kcal/mol
  C[NH+]1CC1(F)[BH2-]N   ΔE = +31 ± 1 kcal/mol   barrier 55 ± 1 kcal/mol  ([1,4] shift of a group)

From CC(O)(O)CCC(=O)[O-]
  CC([O-])(O)CCC(=O)O   ΔE = +17 ± 1 kcal/mol   barrier 31 ± 1 kcal/mol
  CC(=O)[O-].CCC(=O)O   ΔE = -11 ± 1 kcal/mol   barrier 58 ± 1 kcal/mol
  C.O=C([O-])CCC(=O)O   ΔE = -11 ± 1 kcal/mol   barrier 59 ± 1 kcal/mol  (loss of methane)
  CC(O)(O)[CH-]CC(=O)O   ΔE = +58 ± 1 kcal/mol   barrier 67 ± 1 kcal/mol
  C=C(C)O.O=C([O-])CO   ΔE = +17 ± 1 kcal/mol   barrier 115 ± 1 kcal/mol

From COC1=COCCC1=S
  COC1=COCC=C1S   ΔE = +8 ± 1 kcal/mol   barrier 59 ± 1 kcal/mol  ([1,3] hydrogen shift)
  C=C.COC(=C=S)C=O   ΔE = +41 ± 1 kcal/mol   barrier 65 ± 1 kcal/mol  (retro-[4+2] cycloaddition)
  C=CC(=S)C(C=O)OC   ΔE = +11 ± 1 kcal/mol   barrier 80 ± 1 kcal/mol

From O=C(/C=C/CO)OC(F)(F)F
  OCC1C=C(OC(F)(F)F)O1   ΔE = +37 ± 1 kcal/mol   barrier 58 ± 1 kcal/mol  (ring closure (ring of 4))
  O/C(=C\C1CO1)OC(F)(F)F   ΔE = +29 ± 1 kcal/mol   barrier 59 ± 1 kcal/mol
  O=C(CC1CO1)OC(F)(F)F   ΔE = +11 ± 1 kcal/mol   barrier 67 ± 1 kcal/mol
  OCC=C=C(O)OC(F)(F)F   ΔE = +40 ± 1 kcal/mol   barrier 80 ± 1 kcal/mol  ([1,3] hydrogen shift)

From NC(O)/C=C/C(=O)[SiH3]
  N.O=C/C=C/C(=O)[SiH3]   ΔE = +9 ± 1 kcal/mol   barrier 42 ± 1 kcal/mol  (loss of ammonia)
  O/C([SiH3])=C\[C@@H]1N[C@H]1O   ΔE = +13 ± 1 kcal/mol   barrier 52 ± 1 kcal/mol
  N=C/C=C/C(=O)[SiH3].O   ΔE = +11 ± 1 kcal/mol   barrier 55 ± 1 kcal/mol  (loss of water)
  N[C@@H](O)C[C@H]1[SiH2]C1=O   ΔE = +20 ± 1 kcal/mol   barrier 55 ± 1 kcal/mol
  N[C@@H](O)C[C@@H]1[SiH2]C1=O   ΔE = +19 ± 1 kcal/mol   barrier 55 ± 1 kcal/mol
  N[C@@H]1O[C@H]1CC(=O)[SiH3]   ΔE = +11 ± 1 kcal/mol   barrier 65 ± 1 kcal/mol
  NC(O)C=C=C(O)[SiH3]   ΔE = +18 ± 1 kcal/mol   barrier 68 ± 1 kcal/mol  ([1,3] hydrogen shift)
  C=CC(=O)[SiH3].NC=O   ΔE = +1 ± 1 kcal/mol   barrier 71 ± 1 kcal/mol
  O=C([SiH3])C[C@@H]1N[C@H]1O   ΔE = +15 ± 1 kcal/mol   barrier 73 ± 1 kcal/mol

From CC(=S)P(F)F.N=CC1(Cl)CO1
  C[C@@H](S/N=C\[C@]1(Cl)CO1)P(F)F   ΔE = -14 ± 1 kcal/mol   barrier 37 ± 1 kcal/mol  (addition)

From C=C(/C=N/OC)CCl
  CON1C=C(CCl)C1   ΔE = +27 ± 1 kcal/mol   barrier 45 ± 1 kcal/mol  (ring closure (ring of 4))
  C=C(C#N)CCl.CO   ΔE = -22 ± 1 kcal/mol   barrier 61 ± 2 kcal/mol  (loss of methanol)

From C1O[SiH2][Si@@H]2C[C@H]1CO2
  [SiH2-][O+]1C[C@@H]2CO[Si@H]1C2   ΔE = +30 ± 1 kcal/mol   barrier 34 ± 1 kcal/mol  ([1,2] shift of a group)
  C1O[SiH-][Si@@H]2C[C@H]1C[OH+]2   ΔE = +61 ± 1 kcal/mol   barrier 63 ± 1 kcal/mol  (hydrogen shift)
  C[C@H]1CO[Si@H]2O[Si@H]2C1   ΔE = -12 ± 1 kcal/mol   barrier 86 ± 1 kcal/mol
  C[C@@H]1CO[Si@H]([SiH]=O)C1   ΔE = +10 ± 1 kcal/mol   barrier 88 ± 1 kcal/mol

From C[C@@H]1NCS[C@@H](S)C1=O
  CC(NCS)C(=O)C=S   ΔE = +19 ± 1 kcal/mol   barrier 45 ± 1 kcal/mol
  C[C@@H]1NCS[C@H]2S[C@@]21O   ΔE = +33 ± 1 kcal/mol   barrier 46 ± 1 kcal/mol
  CC(NC=S)/C(O)=C\S   ΔE = +5 ± 1 kcal/mol   barrier 53 ± 1 kcal/mol

From C[C@H](O)[C@@H](C)S[SiH3]
  C[C@@H]1O[SiH2]S[C@@H]1C.[H][H]   ΔE = -13 ± 1 kcal/mol   barrier 36 ± 1 kcal/mol  (loss of hydrogen)
  C=CC(C)O.[SiH3]S   ΔE = +24 ± 1 kcal/mol   barrier 69 ± 1 kcal/mol
  CCC(C)S[SiH2]O   ΔE = -41 ± 1 kcal/mol   barrier 73 ± 1 kcal/mol
  C=CC(C)S[SiH3].O   ΔE = +17 ± 1 kcal/mol   barrier 73 ± 1 kcal/mol  (loss of water)
  C[C@H]1S[C@@]1(C)O.[SiH4]   ΔE = +39 ± 1 kcal/mol   barrier 79 ± 1 kcal/mol
  C[C@@H](S)[C@@H](O)C[SiH3]   ΔE = +16 ± 1 kcal/mol   barrier 80 ± 1 kcal/mol
  CC(O)CCS[SiH3]   ΔE = +3 ± 1 kcal/mol   barrier 87 ± 1 kcal/mol
  C.CC(C=O)S[SiH3]   ΔE = +13 ± 1 kcal/mol   barrier 93 ± 1 kcal/mol  (loss of methane)
  CC=O.CCS[SiH3]   ΔE = +16 ± 1 kcal/mol   barrier 94 ± 1 kcal/mol  (loss of acetaldehyde)

From CC(C)C(O)/C=C/C(=O)F
  CC(C)[C@@H](O)[C@H]1C=C(F)O1   ΔE = +40 ± 1 kcal/mol   barrier 62 ± 1 kcal/mol  (ring closure (ring of 4))
  CC1(C)[C@H](/C=C(\O)F)[C@@H]1O   ΔE = +28 ± 1 kcal/mol   barrier 64 ± 1 kcal/mol
  CC(C)=C/C=C/C(=O)F.O   ΔE = +5 ± 1 kcal/mol   barrier 72 ± 1 kcal/mol  (loss of water)
  CC(C)C(=O)CCC(=O)F   ΔE = -15 ± 1 kcal/mol   barrier 75 ± 1 kcal/mol
  CC(C)C(O)C=C=C(O)F   ΔE = +43 ± 1 kcal/mol   barrier 84 ± 1 kcal/mol  ([1,3] hydrogen shift)
  CCC.O=C/C=C/C(=O)F   ΔE = +17 ± 1 kcal/mol   barrier 90 ± 1 kcal/mol

From C[C@@]12COC[C@@H]1N2
  CC1=NCCOC1   ΔE = -15 ± 1 kcal/mol   barrier 66 ± 1 kcal/mol
  C=C1COCC1N   ΔE = -7 ± 1 kcal/mol   barrier 69 ± 1 kcal/mol
  CC1=COCC1N   ΔE = -14 ± 1 kcal/mol   barrier 70 ± 1 kcal/mol
  CC1(N)C=COC1   ΔE = -14 ± 1 kcal/mol   barrier 71 ± 1 kcal/mol